Partners for CC(=O)F: lowest calculated barriers found (gas phase, no zero-point energy; reactants and products apart; machine-learned potential)

| partner | products | barrier (kJ/mol) | reaction energy (kJ/mol) |
|---|---|---|---|
| hydrogen bromide | CC(=O)Br.F | 110 ± 2 | 9 ± 2 |
| vinyl alcohol | CC(O)(F)CC=O | 86 ± 2 | -65 ± 2 |
| hydrogen cyanide | C=C(F)OC=N | 192 ± 2 | 82 ± 2 |
| pyridine | C=C(F)OC1C=CC=CN1 | 170 ± 3 | 146 ± 3 |
| diazomethane | CC1(F)CN=NO1 | 66 ± 2 | -2 ± 2 |
| hydrogen fluoride | CC(O)(F)F | 159 ± 2 | -25 ± 1 |
| formaldehyde oxide | CC1(F)OCOO1 | -17 ± 2 | -191 ± 2 |
| nitrone | CN1COC(C)(F)O1 | 45 ± 2 | -59 ± 2 |
| imidazole | C[C@@]1(F)O[C@H]2N=C[C@@H]1N2 | 147 ± 3 | 88 ± 3 |
| water | CC(=O)O.F | 136 ± 1 | -24 ± 1 |